Easiest reactions found, calculated (electronic energies, gas phase; reactants and products apart; from a machine-learned potential)

reaction, barrier, reaction energy (kJ/mol)
C#[N+][O-].FC(F)(F)c1ccc([SiH2]Cl)cc1>>FC(F)(F)[C@]12C=CC([SiH2]Cl)=C[C@H]1C=NO2  91 ± 4  -54 ± 4
C#[N+][O-].FC(F)(F)c1ccc([SiH2]Cl)cc1>>FC(F)(F)c1ccc([SiH2]O/N=C\Cl)cc1  108 ± 4  -95 ± 4
C#[N+][O-].FC(F)(F)c1ccc([SiH2]Cl)cc1>>[CH]NO[SiH](Cl)c1ccc(C(F)(F)F)cc1  177 ± 4  -87 ± 4
C#[N+][O-].Cl[SiH2]Cl>>C=NO[SiH](Cl)Cl  89 ± 2  -258 ± 2
C#[N+][O-].Cl[SiH2]Cl>>Cl/C=N\O[SiH2]Cl  94 ± 2  -100 ± 2
C#[N+][O-].Cl[SiH2]Cl>>O/N=C\[SiH](Cl)Cl  118 ± 2  -161 ± 2
C#[N+][O-].Cl[SiH2]Cl>>C#N.O[SiH](Cl)Cl  159 ± 2  -396 ± 2
C#[N+][O-].Cl[SiH2]Cl>>O=NC(Cl)[SiH2]Cl  188 ± 2  62 ± 2
C#[N+][O-].Cl[SiH2]Cl>>[H][H].[O-][N+]#C[SiH](Cl)Cl  248 ± 2  -40 ± 2
C#[N+][O-].Cl[SiH2]C1CO1>>C=NO[Si@H](Cl)[C@@H]1CO1  76 ± 3  -256 ± 2
C#[N+][O-].Cl[SiH2]C1CO1>>Cl/C=N\O[SiH2]C1CO1  110 ± 2  -93 ± 2
C#[N+][O-].Cl[SiH2]C1CO1>>Cl/C=N\OCC1O[SiH2]1  160 ± 2  -48 ± 2
C#[N+][O-].Cl[SiH2]C1CO1>>C#N.Cl[SiH2]OC1CO1  198 ± 3  -337 ± 2
C#[N+][O-].Cl[SiH2]C1CO1>>[O-][N+]#CC(CO)[SiH2]Cl  200 ± 2  -174 ± 2